[1,2] shift of a group, calculated reaction energy and barrier (gas phase, no zero-point energy; closed-shell steps only; machine-learned potential)

(reaction energy, barrier; kJ/mol)
CC/N=N/OSCl | CC/N=N/S(=O)Cl | -88 ± 2 | 13 ± 2
O=C1C=C([C@H]2CO2)[C@@]([O-])(F)O1 | O=C1OC([O-])=C[C@]1(F)[C@H]1CO1 | 8 ± 3 | 40 ± 3
CO[C@]1(Br)SCC[C@@H]1N | CO[C-]1C(N)CC[S+]1Br | 85 ± 3 | 101 ± 3
CCB(C#N)C(=S)COC | CC[B-](C#N)(C#[S+])COC | 55 ± 3 | 135 ± 3
C=CC([Se]C)[N+](=O)[O-] | C=CC(ON=O)[Se]C | 3 ± 2 | 213 ± 2
CSCS/C(C)=C/CS | [CH2-][S+](C)S/C(C)=C/CS | 146 ± 3 | 260 ± 9
C[C@H]1CONC[C@@H]1Cl | CC1C[NH+]([O-])CC1Cl | 71 ± 2 | 266 ± 9